Calculated barriers (electronic energies, gas phase; closed-shell steps only)

CNO[C@H](OC)[C@H](C)OC
  C=N.CO[C@@H](C)[C@H](O)OC   activation energy 61.5 ± 0.7 kcal/mol
  CNO.CO/C=C(/C)OC   activation energy 70.5 ± 0.7 kcal/mol
  C=O.CCC(OC)ONC   activation energy 90.1 ± 2.1 kcal/mol  (loss of formaldehyde)
COC(C)(Cl)SCF
  C=C(OC)SCF.Cl   activation energy 29.8 ± 0.6 kcal/mol  (loss of hydrogen chloride)
  COC(C)(CF)SCl   activation energy 57.2 ± 0.6 kcal/mol
  CC(=O)SCF.CCl   activation energy 66.1 ± 0.6 kcal/mol  (loss of chloromethane)
  COC(C)=S.FCCl   activation energy 72.6 ± 0.6 kcal/mol
  C=C(Cl)SCF.CO   activation energy 74.8 ± 0.6 kcal/mol  (loss of methanol)
OC12CCC(=C(Cl)C1)O2
  C=C(Cl)[C-]1CCC(O)=[O+]1   activation energy 30.8 ± 0.6 kcal/mol  (ring opening)
  O=C1CC[C@]2(O)C[C@]12Cl   activation energy 31.7 ± 0.6 kcal/mol  ([1,3] shift of a group)
  CCC1=C(Cl)CC(=O)O1   activation energy 71.5 ± 0.6 kcal/mol
N[C@H]1OC[C@@H](F)[C@@H](S)[SiH2]1
  F.N[C@H]1OC[C@H]2S[C@H]2[SiH2]1   activation energy 57.0 ± 0.6 kcal/mol  (loss of hydrogen fluoride)
N=C1C=NC1=O
  C#N.N=C=C=O   activation energy 47.6 ± 0.4 kcal/mol  (retro-[2+2] cycloaddition)
  N#C/C=N\C=O   activation energy 75.7 ± 0.4 kcal/mol
  N#C[CH-][N+]#CO   activation energy 76.5 ± 0.4 kcal/mol
  C=NC(=O)C#N   activation energy 80.0 ± 0.5 kcal/mol
  NC1=C=NC1=O   activation energy 90.1 ± 0.4 kcal/mol  ([1,3] hydrogen shift)
C=C(PO)C1(C)NN1S
  C=C(PO)[C-](C)/[NH+]=N/S   activation energy 29.1 ± 2.1 kcal/mol  (ring opening)
  C=C(PO)[C-](C)/[NH+]=N\S   activation energy 32.3 ± 2.1 kcal/mol  (ring opening)
  C=C1[PH](O)=[NH+]C1(C)[N-]S   activation energy 34.3 ± 2.1 kcal/mol  ([1,4] shift of a group)
  C=C(PO)C(C)(N)N=S   activation energy 36.6 ± 0.6 kcal/mol
  C=C(PO)C1(C)N[NH+]1[S-]   activation energy 49.3 ± 0.6 kcal/mol  ([1,2] hydrogen shift)
  C/C(=P/O)C1(C)NN1S   activation energy 53.0 ± 0.6 kcal/mol  ([1,3] hydrogen shift)